Calculated reaction energies (gas phase, no zero-point energy; reactants and products apart; closed-shell steps only; ±0.6 kcal/mol)

C/N=[C:1]1/[CH2:2][CH2:3][C:4]1(C)NC → CN=[C:1]=[CH2:2].CN[C:4](C)=[CH2:3] (retro-[2+2] cycloaddition): broken C1–C4, C2–C3; ΔE = +22.7 kcal/mol

CN[C:2]1([CH3:3])CC/C1=N/[CH3:1] → CN[C:2]1=C(N=[CH2:1])CC1.[CH4:3] (loss of methane): broken C1–H4, C2–C3; formed C3–H4; ΔE = +16.1 kcal/mol

C/N=[C:1]1/[CH2:2][CH2:3][C:4]1(C)NC → CN=[C:1]=[C:4](C)NC.[CH2:2]=[CH2:3] (retro-[2+2] cycloaddition): broken C1–C2, C3–C4; ΔE = +33.7 kcal/mol

C[C:1]1=N[CH2:2][O:3][CH2:4]NC1 → C[CH:1](CN[CH:4]=[O:3])N=[CH2:2] (rearrangement): broken C2–O3, C4–H5; formed C1–H5; ΔE = -16.0 kcal/mol

CC1=NC[O:1][CH2:2][NH:3]C1 → C/C(C[N:3]=[CH2:2])=N/C[OH:1] (rearrangement): broken O1–C2, N3–H4; formed O1–H4; ΔE = +8.3 kcal/mol

CC1=N[CH2:1][O:2][CH2:3][NH:4]C1 → CC1=N[CH2:1][NH:4]C1.[O:2]=[CH2:3] (loss of formaldehyde): broken C1–O2, C3–N4; formed C1–N4; ΔE = +10.2 kcal/mol

CC1=N[CH2:1][O:2]CN[CH2:3]1 → C/C(N=[CH2:1])=[CH:3]/NC[OH:2] (rearrangement): broken C1–O2, C3–H4; formed O2–H4; ΔE = +4.1 kcal/mol

C1NCC([CH3:1])=[N:2]CO1 → C1NCC(=[CH2:1])[NH:2]CO1 ([1,3] hydrogen shift): broken C1–H3; formed N2–H3; ΔE = -1.0 kcal/mol

C[C:1]1=NCOC[NH:2][CH2:3]1 → C/[CH:1]=N/COC[N:2]=[CH2:3] (rearrangement): broken C1–C3, N2–H4; formed C1–H4; ΔE = +15.5 kcal/mol

F[CH2:1][O:2][C:3](F)(F)[F:4] → F[C:3](F)=[O:2].F[CH2:1][F:4] (fragmentation): broken C1–O2, C3–F4; formed C1–F4; ΔE = +8.9 kcal/mol

F[C:4](F)(F)[O:3][CH2:1][F:2] → F[C:4](F)(F)[F:2].[CH2:1]=[O:3] (loss of formaldehyde): broken C1–F2, O3–C4; formed F2–C4; ΔE = +14.0 kcal/mol

CC([O:2][C:1](C)=O)=[O:3].CO[OH:4] → CC(=[O:2])[OH:3].CO[O:4][C:1](C)=O (exchange): broken C1–O2, O4–H5; formed C1–O4, O3–H5; ΔE = -12.8 kcal/mol